Computed reactions, easiest found (gas phase, no zero-point energy; reactants and products apart; closed-shell steps only)

Reactant: CN(C)C.CSC(=O)C[SiH3]
Product: CCC(=O)SC.CN(C)[SiH3]
Reaction energy: -0.64 ± 0.03 eV
Barrier: 3.62 ± 0.03 eV

Reactant: CN(C)C.CSC(=O)CCF
Product: CN(C)C.CS/C(O)=C/CF
Reaction energy: +0.86 ± 0.03 eV
Barrier: 1.03 ± 0.03 eV

Reactant: CN(C)C.CSC(=O)CCF
Product: CN(C)CC(=O)CCF.CS
Reaction energy: +0.38 ± 0.03 eV
Barrier: 3.15 ± 0.03 eV

Reactant: CN(C)C.CSC(=O)CCF
Product: CN(C)C(=O)CCF.CSC
Reaction energy: -0.44 ± 0.03 eV
Barrier: 3.47 ± 0.03 eV

Reactant: CN(C)C.CSC(=O)CCF
Product: CSC(O)(CCF)CN(C)C
Reaction energy: -0.12 ± 0.03 eV
Barrier: 3.70 ± 0.03 eV

Reactant: CN(C)C.CSC(=O)CCC(=O)O
Product: CSC(=O)CCC(O)(O)CN(C)C
Reaction energy: +0.14 ± 0.04 eV
Barrier: 3.67 ± 0.04 eV

Reactant: CN(C)C.CSC(=O)COC(C)=O
Product: CSC(=O)COC(C)(O)CN(C)C
Reaction energy: +0.13 ± 0.04 eV
Barrier: 3.70 ± 0.04 eV

Reactant: CN(C)C.CSC(C)=O
Product: COC(C)(SC)N(C)C
Reaction energy: +0.29 ± 0.03 eV
Barrier: 3.06 ± 0.03 eV

Reactant: CN(C)C.CSC(C)=O
Product: CSC(C)(O)CN(C)C
Reaction energy: -0.22 ± 0.03 eV
Barrier: 3.58 ± 0.03 eV

Reactant: CP(C)C.CSC(C)=O
Product: CC(=O)CP(C)C.CS
Reaction energy: +0.32 ± 0.03 eV
Barrier: 3.07 ± 0.03 eV

Reactant: CP(C)C.CSC(C)=O
Product: CSC(C)(O)CP(C)C
Reaction energy: -0.15 ± 0.03 eV
Barrier: 3.49 ± 0.03 eV

Reactant: CP(C)C.CSC(C)=O
Product: CSC(C)(C)OP(C)C
Reaction energy: -0.51 ± 0.03 eV
Barrier: 3.84 ± 0.03 eV

Reactant: C#CCC(=O)SC.CP(C)C
Product: C=C(CC(=O)SC)CP(C)C
Reaction energy: -1.69 ± 0.03 eV
Barrier: 3.49 ± 0.09 eV

Reactant: C#CCC(=O)SC.CP(C)C
Product: C#CCC(O)(CP(C)C)SC
Reaction energy: -0.28 ± 0.03 eV
Barrier: 3.55 ± 0.03 eV

Reactant: C#CCC(=O)SC.CP(C)C
Product: C#CCC1(SC)CO1.CPC
Reaction energy: +1.64 ± 0.03 eV
Barrier: 4.10 ± 0.03 eV

Reactant: C#CCC(=O)SC.CP(C)C
Product: C#CCC=O.CSCP(C)C
Reaction energy: +0.59 ± 0.03 eV
Barrier: 4.22 ± 0.09 eV

Reactant: CP(C)C.CSC(=O)CF
Product: CSC(O)(CF)CP(C)C
Reaction energy: -0.17 ± 0.03 eV
Barrier: 3.63 ± 0.03 eV

Reactant: CP(C)C.CSC(=O)CF
Product: CF.CSC(=O)CP(C)C
Reaction energy: -0.08 ± 0.03 eV
Barrier: 4.26 ± 0.03 eV